Computed reactant, transition state and product (gas phase, no zero-point energy; machine-learned potential, ±0.5 kcal/mol)

CCPC(C)=C=N → CC/P=C(/C)C=N ([1,3] hydrogen shift)

Start (Å)
C 1.248 0.966 2.330
C 0.210 0.590 1.278
P 0.847 -0.756 0.179
C -0.429 -0.818 -1.119
C -1.623 -1.716 -0.910
C -0.267 -0.105 -2.207
N -0.014 0.450 -3.276
H 0.870 1.739 2.996
H 1.522 0.103 2.937
H 2.157 1.344 1.862
H -0.077 1.456 0.681
H -0.694 0.210 1.758
H 1.781 0.029 -0.532
H -1.296 -2.737 -0.716
H -2.275 -1.719 -1.781
H -2.209 -1.388 -0.050
H -0.377 1.395 -3.364

Saddle point (Å), 49.5 kcal/mol above the start
C 1.437 1.136 2.055
C 0.180 0.482 1.494
P 0.569 -1.001 0.445
C -0.629 -0.972 -0.875
C -1.805 -1.824 -1.190
C -0.039 0.030 -1.589
N 0.131 0.476 -2.772
H 1.187 1.927 2.759
H 2.061 0.408 2.574
H 2.035 1.573 1.255
H -0.430 1.184 0.924
H -0.439 0.095 2.308
H 0.920 0.279 -0.724
H -1.629 -2.836 -0.818
H -1.974 -1.866 -2.265
H -2.716 -1.461 -0.714
H 0.513 1.415 -2.802

Product (Å), -7.4 kcal/mol from the start
C 1.588 0.806 1.652
C 0.115 0.460 1.871
P -0.362 -1.149 1.088
C -0.640 -0.814 -0.539
C -1.015 -1.952 -1.443
C -0.548 0.505 -1.161
N -0.770 0.647 -2.416
H 1.864 1.702 2.207
H 2.233 -0.007 1.986
H 1.799 0.977 0.597
H -0.533 1.271 1.542
H -0.073 0.328 2.938
H -0.287 1.346 -0.521
H -1.046 -2.892 -0.895
H -0.298 -2.036 -2.260
H -1.988 -1.771 -1.899
H -0.664 1.624 -2.682

Changing bonds at start, saddle and product (Å; atoms numbered as listed): P3–H13 1.41, 1.77, 2.97; C6–H13 2.65, 1.31, 1.09


CC[C@@]1(S)C[C@H]1Br → C=CC(S)(Br)CC

Start (Å)
C 1.148 -1.668 -0.003
C 0.190 -0.742 0.732
C -0.513 0.242 -0.177
S -1.510 -0.455 -1.495
C -0.971 1.564 0.397
C 0.155 1.527 -0.588
Br 1.928 1.946 -0.014
H 1.923 -1.096 -0.512
H 0.619 -2.264 -0.745
H 1.632 -2.347 0.698
H 0.732 -0.175 1.491
H -0.573 -1.323 1.254
H -2.522 -0.859 -0.715
H -0.706 1.746 1.428
H -1.911 1.977 0.065
H -0.016 1.894 -1.586

Saddle point (Å), 39.2 kcal/mol above the start
C 1.036 -1.704 0.290
C -0.091 -0.741 0.686
C -0.519 0.104 -0.469
S -1.231 -0.619 -1.846
C -0.803 2.107 0.580
C -0.261 1.500 -0.560
Br 2.070 1.687 -0.812
H 1.883 -1.142 -0.095
H 0.712 -2.414 -0.470
H 1.348 -2.266 1.168
H 0.273 -0.091 1.477
H -0.947 -1.304 1.065
H -1.380 -1.845 -1.330
H -0.715 1.659 1.554
H -1.297 3.064 0.499
H -0.473 1.969 -1.511

Product (Å), -5.1 kcal/mol from the start
C 0.934 -1.802 0.557
C 0.173 -0.492 0.661
C 0.029 0.299 -0.631
S -0.823 -0.610 -1.950
C -1.289 2.026 0.636
C -0.726 1.589 -0.489
Br 1.845 0.820 -1.250
H 1.950 -1.641 0.199
H 0.435 -2.502 -0.112
H 0.992 -2.271 1.538
H 0.660 0.157 1.391
H -0.841 -0.689 1.015
H 0.127 -1.530 -2.151
H -1.235 1.481 1.566
H -1.821 2.966 0.645
H -0.804 2.168 -1.399

Changing bonds at start, saddle and product (Å; atoms numbered as listed): C3–C5 1.51, 2.28, 2.52; C6–Br7 1.91, 2.35, 2.79; C3–Br7 2.98, 3.05, 1.99


C=C(N)NO → C/C(N)=[NH+]\[O-] ([1,4] hydrogen shift)

Start (Å)
C -0.029 0.348 1.252
C -0.277 -0.099 0.017
N -1.265 -1.033 -0.329
N 0.437 0.271 -1.133
O 1.604 1.005 -0.871
H 0.781 1.029 1.448
H -0.675 0.062 2.067
H -1.874 -1.240 0.447
H -1.807 -0.727 -1.124
H 0.686 -0.552 -1.669
H 2.086 0.510 -0.194

Saddle point (Å), 26.4 kcal/mol above the start
C 0.356 0.264 1.160
C -0.259 -0.079 -0.077
N -1.299 -0.946 -0.237
N 0.447 0.327 -1.127
O 1.677 0.802 -0.795
H 0.413 1.329 1.367
H 0.048 -0.332 2.008
H -2.059 -0.851 0.411
H -1.569 -1.198 -1.171
H 0.371 -0.131 -2.023
H 1.540 0.389 0.395

Product (Å), -2.4 kcal/mol from the start
C 0.412 0.247 1.185
C -0.099 -0.137 -0.152
N -1.202 -0.978 -0.272
N 0.556 0.258 -1.204
O 1.651 0.945 -1.198
H 0.222 1.304 1.377
H -0.055 -0.357 1.959
H -1.956 -0.727 0.349
H -1.545 -1.085 -1.215
H 0.192 -0.015 -2.117
H 1.492 0.117 1.200

Bond lengths, start to saddle to product (Å; atoms in order): O5–H11 0.97, 1.27, 2.54; C1–H11 2.57, 1.41, 1.09